Easiest reactions found, calculated (electronic energies, gas phase; relative to separate molecules; products apart, ions in contact; closed-shell steps only)

reaction, barrier, reaction energy (kcal/mol)
C[SiH](N)Cl >> [CH2-][SiH]([NH3+])Cl  69.5 ± 0.3  57.1 ± 0.3
C[SiH](N)Cl >> C=[SiH]N.Cl  78.4 ± 0.3  80.3 ± 0.3
C[SiH](N)Cl >> C[Si](=N)Cl.[H][H]  79.5 ± 0.3  56.3 ± 0.3
C[SiH](N)Cl >> C.N=[SiH]Cl  83.6 ± 0.3  56.3 ± 0.3
C[SiH](N)Cl >> C=[Si](N)Cl.[H][H]  86.5 ± 0.3  62.3 ± 0.3
C/C(C=O)=C(\C)C(C)(C)N >> CC1=C(C)C(C)(C)NC1O  23.6 ± 0.7  -15.2 ± 0.7
C/C(C=O)=C(\C)C(C)(C)N >> C/C=C(\C)C=O.C=C(C)N  76.8 ± 2.1  12.2 ± 0.7
O=C=C=C(S)S.OCN(F)Cl >> O=C(C=C(S)S)OCN(F)Cl  25.8 ± 0.8  -47.1 ± 0.8
C=C=C(OO)SNCS >> C=C=C(OO)S[NH2+]C[S-]  37.7 ± 0.6  29.4 ± 0.6
C=C=C(OO)SNCS >> CC1=C(SNCS)OO1  65.2 ± 0.7  -14.5 ± 0.6
CCC(S)(C=O)NC >> CC[C@]1(NC)O[C@H]1S  33.3 ± 0.6  16.6 ± 0.6
CCC(S)(C=O)NC >> CC[C@]1(NC)S[C@H]1O  39.1 ± 0.6  3.1 ± 0.6
CCC(S)(C=O)NC >> CCC(=S)NC.[C-]#[O+].[H][H]  58.3 ± 0.6  13.8 ± 0.6
CCC(S)(C=O)NC >> CC[C@]1(S)[C@H](O)N1C  60.4 ± 0.6  18.0 ± 0.6
CCC(S)(C=O)NC >> CC/C(S)=N\C.[C-]#[O+].[H][H]  71.0 ± 0.6  28.0 ± 0.6
NN1CC1CCl.SC[SiH]1CO1 >> NN1C[C@H](CCl)CO[Si@@H]1CS  34.0 ± 0.8  -88.4 ± 0.8
C[C@H]1CC[C@@H](C(N)=O)C1 >> C[C@H]1CC[C@@H](C(=N)O)C1  45.3 ± 0.6  11.4 ± 0.6
C[C@H]1CC[C@@H](C(N)=O)C1 >> N[C@]1(O)C[C@H]2CC[C@@H]1C2  81.8 ± 0.6  13.7 ± 0.6
C[C@H]1CC[C@@H](C(N)=O)C1 >> CC1CCCC1.N=C=O  86.4 ± 0.6  17.8 ± 0.6
C=CC#CC1(C)CC1 >> CC1=C=C=CCCC1  64.6 ± 2.0  8.1 ± 0.3
C=CC#CC1(C)CC1 >> C=C=C=C=C(C)CC  78.8 ± 0.4  8.7 ± 0.4
C=CC#CC1(C)CC1 >> CC=C=C1CC12CC2  79.2 ± 0.3  25.9 ± 0.3
C=CC#CC1(C)CC1 >> C=C/C=C1/[C@H]2C[C@@]12C  89.2 ± 2.0  10.0 ± 0.3
C=CC#CC1(C)CC1 >> C[C@]12C#CCC[C@H]1C2  124.4 ± 0.4  19.5 ± 0.3
C=CC(=O)C1=CCN1 >> C=CC(=N)C(=O)C=C  30.1 ± 0.6  -16.6 ± 0.6
C=CC(=O)C1=CCN1 >> C[C@H]1C(=O)[C@]12C=CN2  70.6 ± 0.6  28.4 ± 0.6
C=CCCCS.C[Si]1(C)C=C1 >> C[Si]1(C)CC1C/C=C/CCS  31.2 ± 0.8  -28.8 ± 0.8
C=CCCCS.C[Si]1(C)C=C1 >> CC(CCCS)C1=C[Si]1(C)C  81.0 ± 0.8  -28.8 ± 0.8
C=CCCCS.C[Si]1(C)C=C1 >> C=C[C@H](CCS)[C@H]1C[Si]1(C)C  81.8 ± 0.8  -28.3 ± 0.8
C=CCCCS.C[Si]1(C)C=C1 >> C[Si]1(CCCCCCS)C=C1  92.5 ± 0.8  -20.7 ± 0.8
BrC1=C2NCC2N1 >> N=C(Br)C1=CCN1  22.1 ± 0.5  -45.2 ± 0.5
BrC1=C2NCC2N1 >> C=CNC(Br)=C=N  34.8 ± 0.5  -38.6 ± 0.5
BrC1=C2NCC2N1 >> C1=NC2C[NH+]=C12.[Br-]  56.8 ± 0.6  6.5 ± 0.5
BC(C)/N=C\F.SC1=CNO1 >> C[C@H]([BH2-]F)/[NH+]=C/[C@]1(S)C=NO1  22.1 ± 0.8  -47.1 ± 0.8